Hydrogen shift, calculated barrier and reaction energy (gas phase, electronic energies; closed-shell steps only)

barrier, reaction energy in kcal/mol
C[C@H]1C(=S)CN[C@H]1F → CC1=C([S-])C[NH2+]C1F: 58.9 ± 0.6, 28.9 ± 0.6
CC1N=C(N)[SiH2]CN1 → CC1N=C(N)[SiH-]C[NH2+]1: 51.8 ± 0.6, 34.6 ± 0.6
O=C1N=C2SC3(NNSC=NO3)N2N1 → [O-]C1=NN2C(=[NH+]1)SC21NNSC=NO1: 81.7 ± 1.0, 15.6 ± 1.0
C=C(O)C1COCCN1 → C=C(O)C1CO[CH-]C[NH2+]1: 88.1 ± 0.6, 73.6 ± 0.6
CC1=C(C)N(C)BCS1 → CC1=[N+](C)[BH-]=CSC1C: 57.2 ± 0.6, 25.2 ± 0.6
CP1CCON1[SiH3] → CP1C[CH-]O[NH+]1[SiH3]: 81.0 ± 0.5, 80.1 ± 0.5